[R]CC(=O)Cl with hydrogen sulfide (addition): calculated barriers for 12 substituents R (electronic energies, gas phase; relative to separate molecules; lowest routes found; from a machine-learned potential)

R = tert-butyl: CC(C)(C)CC(=O)Cl.S → CC(C)(C)CC(O)(S)Cl

R,barrier / kcal/mol,reaction energy / kcal/mol
2-thienyl,43.5 ± 0.7,-3.1 ± 0.7
fluoro,42.1 ± 0.4,-5.7 ± 0.4
cyclopropyl,43.9 ± 0.6,-2.1 ± 0.6
difluoromethyl,45.4 ± 0.6,-1.5 ± 0.6
H,44.5 ± 0.3,-2.2 ± 0.3
4-fluorophenyl,42.0 ± 0.8,-3.1 ± 0.8
tert-butyl,46.0 ± 0.6,1.5 ± 0.6
benzyl,45.0 ± 0.8,-2.4 ± 0.8
nitro,41.1 ± 0.6,-5.8 ± 0.6
2-oxopropyl,45.6 ± 0.6,-0.8 ± 0.6
4-chlorophenyl,42.1 ± 0.8,-4.5 ± 0.8
methoxycarbonyl,45.5 ± 0.6,-5.4 ± 0.6